Easiest reactions found, calculated (gas phase, no zero-point energy; reactants and products apart; closed-shell steps only)

Start: CCO[C@@H](C)B(O)[C@@H](C)Cl
- CCO[C@@H](C)[C@@H](C)B(O)Cl: barrier 42.1 ± 0.7 kcal/mol; reaction energy -29.6 ± 0.7 kcal/mol
- C=CB(O)C(C)OCC.Cl: barrier 50.0 ± 0.7 kcal/mol; reaction energy 18.2 ± 0.7 kcal/mol  (loss of hydrogen chloride)
- C=COCC.CC(Cl)BO: barrier 53.2 ± 0.7 kcal/mol; reaction energy 27.0 ± 0.7 kcal/mol
- C=CCl.CCOC(C)BO: barrier 56.0 ± 0.7 kcal/mol; reaction energy 36.4 ± 0.7 kcal/mol
Start: C=C=NP1CC1.N=C(N)OCO
- C=C(NC(=N)OCO)NP1CC1: barrier 29.1 ± 0.8 kcal/mol; reaction energy -17.1 ± 0.8 kcal/mol  (addition)
- C/C(=N/P1CC1)OCOC(=N)N: barrier 36.7 ± 0.9 kcal/mol; reaction energy -24.6 ± 0.8 kcal/mol  (addition)
Start: C=C/C(CC)=C(/C)SC
- C.C=CC(=C)C(=C)SC: barrier 81.9 ± 2.1 kcal/mol; reaction energy 19.8 ± 0.6 kcal/mol  (loss of methane)
- C=C=C(C=C)CC.CS: barrier 83.1 ± 0.6 kcal/mol; reaction energy 34.7 ± 0.7 kcal/mol  (loss of methanethiol)
- CCC1=C(C)SCC1C: barrier 88.1 ± 0.7 kcal/mol; reaction energy -22.3 ± 0.6 kcal/mol
Start: CO[C@@]1(Cl)C[C@H](O)O1
- COC1=CC(O)O1.Cl: barrier 34.6 ± 0.6 kcal/mol; reaction energy 26.0 ± 0.6 kcal/mol  (loss of hydrogen chloride)
- COC(=O)CC(O)Cl: barrier 35.8 ± 0.6 kcal/mol; reaction energy -30.6 ± 0.6 kcal/mol
- C=CO.COC(=O)Cl: barrier 38.8 ± 0.6 kcal/mol; reaction energy -0.6 ± 0.6 kcal/mol  (retro-[2+2] cycloaddition)
- COC(O)(Cl)CC=O: barrier 43.6 ± 0.6 kcal/mol; reaction energy -13.3 ± 0.6 kcal/mol
- C=C(Cl)OC.O=CO: barrier 49.5 ± 0.6 kcal/mol; reaction energy 2.0 ± 0.6 kcal/mol  (retro-[2+2] cycloaddition)
- COC(O)CC(=O)Cl: barrier 72.9 ± 0.6 kcal/mol; reaction energy -17.8 ± 0.6 kcal/mol
Start: O=C(C#CF)C(=O)[C@@H]1[C@@H]2O[C@@H]21
- O=C/C=C/C(=O)C(=O)C#CF: barrier 18.4 ± 0.8 kcal/mol; reaction energy -59.2 ± 0.8 kcal/mol
- O=C(C#CF)C(=O)C1[C]OC1: barrier 52.0 ± 0.8 kcal/mol; reaction energy 4.8 ± 0.8 kcal/mol
Start: CO/C(C=O)=C(/O)CCl
- CO/C(=C/O)C(=O)CCl: barrier 4.7 ± 0.6 kcal/mol; reaction energy 0.0 ± 0.6 kcal/mol  ([1,5] hydrogen shift)
- CCl.COC(=C=O)C=O: barrier 101.8 ± 0.6 kcal/mol; reaction energy 30.5 ± 0.6 kcal/mol  (loss of chloromethane)